Calculated relative energies of isomers, kcal/mol (gas phase, no zero-point energy; best shapes found; machine-learned potential, ±0.6 kcal/mol)

C[C@]1(Br)CC[C@H](Cl)CO1 < C[C@]1(Br)CCC[C@H](Cl)O1 < C[C@]1(Br)CC[C@H](CCl)O1 < Cl[C@H]1CC[C@H](CBr)OC1 < C[C@]1(CBr)C[C@H](Cl)CO1 < C/C(Br)=C/CC(Cl)CO < C=C(Br)CCC(Cl)CO
0.0, 0.3, 1.2, 6.9, 7.9, 17.5, 20.6